Computed reactions and their energies (gas phase, electronic energies; relative to separate molecules; products apart, ions in contact; closed-shell steps only; ±0.04 eV)

Start: C=C/C=C/OC.CP(C)c1ccc[nH]1
  COC/C=C/Cn1cccc1P(C)C   ΔE -0.56 eV  (addition)

---

Start: C=C/C=C/OC.Clc1ccc[nH]1
  CO/C=C/[C@@H]1C[C@]2(Cl)C=C[C@H]1N2   ΔE -0.15 eV  ([4+2] cycloaddition)

---

Start: C=C/C=C\OC.c1cc[nH]c1
  CO[C@@H]1C=CC[C@@H]2C=CN[C@@H]21   ΔE -0.61 eV  ([4+2] cycloaddition)

---

Start: C=CC(=C)OC.[SiH3]c1ccc[nH]1
  C/C=C(\C[SiH2]c1ccc[nH]1)OC   ΔE -1.33 eV  (addition)
  COC1=CC[C@@H]2C=CN[C@]2([SiH3])C1   ΔE -0.52 eV  ([4+2] cycloaddition)
  COC1=CC[C@@H]2C=C([SiH3])N[C@@H]2C1   ΔE -0.51 eV  ([4+2] cycloaddition)
  C=CC(C)(OC)n1cccc1[SiH3]   ΔE -0.80 eV  (addition)
  C/C=C(/C[SiH2]c1ccc[nH]1)OC   ΔE -1.38 eV  (addition)
  C=C[C@@H](C[C@]1([SiH3])C=C=CN1)OC   ΔE +2.45 eV  (addition)

---

Start: C=CC(=C)OC.Clc1ccc[nH]1
  COC1=CC[C@@H]2C=C(Cl)N[C@@H]2C1   ΔE -0.88 eV  ([4+2] cycloaddition)
  CO/C(C)=C/Cn1cccc1Cl   ΔE -0.65 eV  (addition)
  C/C=C(\Cn1cccc1Cl)OC   ΔE -0.75 eV  (addition)
  C=C(CCn1cccc1Cl)OC   ΔE -0.87 eV  (addition)
  C=C[C@@H](C[C@H]1C=C=C(Cl)N1)OC   ΔE +2.11 eV  (addition)

---

Start: C=CC(=C)OC.O=C(O)c1ccc[nH]1
  C=CC(C)(OC)OC(=O)c1ccc[nH]1   ΔE -0.44 eV  (addition)
  C=CC(C)(OC)n1cccc1C(=O)O   ΔE -0.40 eV  (addition)
  C=C(OC)[C@@H](C)[C@@H]1C=CN=C1C(=O)O   ΔE +0.05 eV  (addition)

---

Start: C=CC(=C)OC.Oc1ccc[nH]1
  C/C=C(\Cn1cccc1O)OC   ΔE -0.74 eV  (addition)
  CO/C(C)=C\Cc1ccc(O)[nH]1   ΔE -0.98 eV  (addition)

---

Start: CC(=O)O.OCc1ccc[nH]1
  CC(=O)OC1C=C(CO)NC1   ΔE +0.39 eV  (addition)
  CC(O)(O)C1C=CN/C1=C/O   ΔE +0.74 eV  (addition)

---

Start: CC(=O)O.O=C(O)c1ccc[nH]1
  CC(O)(O)OC(=O)c1ccc[nH]1   ΔE +0.08 eV  (addition)
  CC(=O)O[C@@H]1C=CN[C@H]1C(=O)O   ΔE +0.66 eV  (addition)
  C=C(O)OC1(C(=O)O)CC=CN1   ΔE +1.74 eV  (addition)
  O=C(O)C[C@@H]1C=C[C@@H](C(=O)O)N1   ΔE +0.56 eV  (addition)
  O=C(O)CC1(C(=O)O)C=CCN1   ΔE +0.53 eV  (addition)

---

Start: CC(=O)O.CN(C)c1ccc[nH]1
  CC(=O)OC1CC=C(N(C)C)N1   ΔE +0.01 eV  (addition)
  CN(C)C1=NC=CC1C(C)(O)O   ΔE +0.27 eV  (addition)
  C=C([O-])O.C[N+](C)=C1CC=CN1   ΔE +1.65 eV  (hydrogen transfer between molecules)

---

Start: CC(=O)O.CC(=O)c1ccc[nH]1
  CC(=O)OC(C)(O)c1ccc[nH]1   ΔE -0.09 eV  (addition)
  CC(=O)OC1(C(C)=O)CC=CN1   ΔE +0.58 eV  (addition)
  CC(=O)OC1CC=C(C(C)=O)N1   ΔE +0.38 eV  (addition)
  CC(=O)[C@@H]1C=C[C@@H](CC(=O)O)N1   ΔE +0.48 eV  (addition)

---

Start: CC(=O)O.FC(F)(F)Oc1ccc[nH]1
  CC(=O)O.FC(F)(F)OC1=CCC=N1   ΔE +0.55 eV
  CC(=O)OC1(OC(F)(F)F)CC=CN1   ΔE +0.03 eV  (addition)
  CC(=O)OC1CC=C(OC(F)(F)F)N1   ΔE +0.10 eV  (addition)
  CC(=O)O.FC(F)(F)OC1C=CC=N1   ΔE +0.68 eV  (hydrogen shift, carried by another molecule)
  CC(O)(O)n1cccc1OC(F)(F)F   ΔE +0.16 eV  (addition)
  C=C(O)OC1CC=C(OC(F)(F)F)N1   ΔE +1.19 eV  (addition)
  C=C(O)OC1(OC(F)(F)F)CC=CN1   ΔE +1.10 eV  (addition)